Computed reactions and barriers (gas phase, electronic energies; products apart; from a machine-learned potential, ±0.6 kcal/mol)

CC(C)(C)c1cn[n:2][nH:1]1>>CC(C)(C)c1cn[nH:2][n:1]1
broken N1–H3; formed N2–H3
barrier 49.0 kcal/mol, energy change -4.2 kcal/mol

CC(C)(C)[c:1]1cnn[nH:2]1>>CC(C)(C)[CH:1]1C=NN=[N:2]1
broken N2–H3; formed C1–H3
barrier 55.1 kcal/mol, energy change 23.8 kcal/mol

C[C:2](C)(c1cnn[nH:1]1)[CH3:3]>>C[C:2](C)=C1C=NN=[N:1]1.[CH4:3]
broken N1–H4, C2–C3; formed C3–H4
barrier 94.8 kcal/mol, energy change 35.1 kcal/mol

C[C:2](C)([c:1]1cnn[nH]1)[CH3:3]>>C[CH:2](C)[CH2:3][c:1]1cnn[nH]1
broken C1–C2, C3–H4; formed C1–C3, C2–H4
barrier 125.3 kcal/mol, energy change 1.2 kcal/mol

CC(=O)Oc1cn[n:2][nH:1]1>>CC(=O)Oc1cn[nH:2][n:1]1
broken N1–H3; formed N2–H3
barrier 49.2 kcal/mol, energy change -5.0 kcal/mol

CC(=O)O[c:1]1cnn[nH:2]1>>CC(=O)O[CH:1]1C=NN=[N:2]1
broken N2–H3; formed C1–H3
barrier 59.8 kcal/mol, energy change 25.0 kcal/mol

O=[C:3]([O:2]c1[nH]nn[cH:1]1)[CH3:4]>>N1=N[CH2:1]C(=[O:2])N1.O=[C:3]=[CH2:4]
broken O2–C3, C4–H5; formed C1–H5
barrier 62.3 kcal/mol, energy change 35.7 kcal/mol

O=[C:2]([O:1]c1cnn[nH]1)[CH3:3]>>O=[C:2]=[CH2:3].c1nn[nH]c1[OH:1]
broken O1–C2, C3–H4; formed O1–H4
barrier 65.1 kcal/mol, energy change 35.8 kcal/mol

c1nn[nH]c1OC([CH3:1])=[O:2]>>c1nn[nH]c1OC(=[CH2:1])[OH:2]
broken C1–H3; formed O2–H3
barrier 78.3 kcal/mol, energy change 28.7 kcal/mol

CC(=O)[O:2]c1cnn[nH:1]1>>CC(=O)[OH+:2]c1cn[n-][n:1]1
broken N1–H3; formed O2–H3
barrier 80.4 kcal/mol, energy change 66.2 kcal/mol